Computed barriers for different R in [R]c1ccco1 with phosphaethene ([4+2] cycloaddition) (electronic energies, gas phase; relative to separate molecules; lowest routes found; machine-learned potential, ±3 kJ/mol)

R = methoxy: C=P.COc1ccco1 → CO[C@]12C=C[C@H](O1)PC2

barrier relative to R = H, reaction energy (kJ/mol)
- methylthio  +2  -89
- silyl  -4  -66
- fluoro  -6  -114
- oxiranyl  -6  -83
- 2-furyl  +6  -71
- cyano  -1  -72
- H  0  -83
- 4-aminophenyl  0  -70
- methoxy  -4  -99
- dimethylphosphino  -5  -78
(R = H: 42 kJ/mol)